Calculated reactions, lowest barriers found (gas phase, no zero-point energy; products apart)

From C#CO[C@H]1O[C@@H]1C
1. CC(C=O)C=C=O; barrier 36 ± 1 kcal/mol, ΔE = -57 ± 1 kcal/mol
2. C/C=C/OC=C=O; barrier 50 ± 1 kcal/mol, ΔE = -29 ± 1 kcal/mol
3. C#COC(O)C=C; barrier 61 ± 1 kcal/mol, ΔE = -12 ± 1 kcal/mol

From C/C(O)=C1/PC1C
1. C[C@H]1[C@H]2P1[C@]2(C)O; barrier 42 ± 1 kcal/mol, ΔE = -1 ± 1 kcal/mol
2. C[C@H]1[C@@H]2P1[C@@]2(C)O; barrier 44 ± 2 kcal/mol, ΔE = 4 ± 1 kcal/mol
3. C=C/C(P)=C(\C)O; barrier 58 ± 1 kcal/mol, ΔE = -7 ± 1 kcal/mol

From CCC(O)(CC=N)OC
1. C=CN.CCC(=O)OC; barrier 41 ± 1 kcal/mol, ΔE = -1 ± 1 kcal/mol
2. CCC(=O)CC=N.CO; barrier 46 ± 1 kcal/mol, ΔE = 11 ± 1 kcal/mol  (loss of methanol)
3. CC/C(=C\C=N)OC.O; barrier 65 ± 1 kcal/mol, ΔE = 13 ± 1 kcal/mol  (loss of water)
4. C/C=C(/O)OC.C=CN; barrier 66 ± 1 kcal/mol, ΔE = 28 ± 1 kcal/mol
5. C/C=C(\CC=N)OC.O; barrier 68 ± 1 kcal/mol, ΔE = 19 ± 1 kcal/mol  (loss of water)
6. CC=N.CCC(=O)OC; barrier 72 ± 1 kcal/mol, ΔE = -4 ± 1 kcal/mol
7. CC.COC(=O)CC=N; barrier 82 ± 1 kcal/mol, ΔE = -2 ± 1 kcal/mol  (loss of ethane)
8. CO[C@]1(O)CC[C@H](N)C1; barrier 91 ± 1 kcal/mol, ΔE = -9 ± 1 kcal/mol